Lowest calculated barriers found (electronic energies, gas phase; products apart; ±0.7 kcal/mol)

Start: CC(C)C(N)(CN)C(F)=S

| product | reaction energy (kcal/mol) | barrier (kcal/mol) |
|---|---|---|
| C=CC.NC/C(N)=C(/F)S | +27.9 | 44.2 |
| CC(C)C1(CN)NC1=S.F | +25.6 | 56.8 |
| CCC.N=C(CN)C(F)=S | +19.5 | 103.8 |
| CC(C)C(=N)C(F)=S.CN | +20.5 | 103.9 |